Calculated reactions (gas phase, electronic energies; from a machine-learned potential)

reactant: O=C(Cl)C1C=CC1
product: C=C/C=C/C(=O)Cl
barrier: 32.1 ± 0.5 kcal/mol

reactant: O=C(Cl)C1C=CC1
product: C=C/C=C\C(=O)Cl
barrier: 33.2 ± 0.6 kcal/mol

reactant: O=C(Cl)C1C=CC1
product: Cl.O=C=C1C=CC1
barrier: 46.3 ± 0.5 kcal/mol

reactant: O=C(Cl)C1C=CC1
product: O=C1C=CCC1Cl
barrier: 67.9 ± 0.5 kcal/mol

reactant: O=C(Cl)C1C=CC1
product: O[C@@]1(Cl)[C@H]2C=C[C@H]21
barrier: 71.8 ± 0.5 kcal/mol

reactant: O=C(Cl)C1C=CC1
product: ClC1=CCC=CO1
barrier: 79.5 ± 2.1 kcal/mol

reactant: O=C(Cl)C1C=CC1
product: Cl[C@H]1O[C@@H]2C=C[C@H]12
barrier: 82.7 ± 2.1 kcal/mol

---

reactant: O=NOC/C=C/CCl
product: N=O.O=C/C=C/CCl
barrier: 37.7 ± 0.6 kcal/mol

reactant: O=NOC/C=C/CCl
product: C=CC(CCl)ON=O
barrier: 46.1 ± 0.6 kcal/mol

reactant: O=NOC/C=C/CCl
product: C=C/C=C/ON=O.Cl
barrier: 60.6 ± 0.6 kcal/mol

reactant: O=NOC/C=C/CCl
product: O=N/C(=C\CO)CCl
barrier: 62.3 ± 0.6 kcal/mol

---

reactant: CC1NC(Cl)=C(Cl)CO1
product: C=C(Cl)C(=N)Cl.CC=O
barrier: 40.9 ± 0.7 kcal/mol

reactant: CC1NC(Cl)=C(Cl)CO1
product: C/C=N/C(Cl)=C(/Cl)CO
barrier: 62.1 ± 0.7 kcal/mol

reactant: CC1NC(Cl)=C(Cl)CO1
product: C/C=N\C(Cl)=C(\Cl)CO
barrier: 65.8 ± 0.6 kcal/mol

reactant: CC1NC(Cl)=C(Cl)CO1
product: CC1N=C=C(Cl)CO1.Cl
barrier: 68.1 ± 0.6 kcal/mol

reactant: CC1NC(Cl)=C(Cl)CO1
product: CC1N=C(Cl)C(Cl)=CO1.[H][H]
barrier: 71.7 ± 0.6 kcal/mol

reactant: CC1NC(Cl)=C(Cl)CO1
product: C[C@H]1N=C(Cl)[C@@H](Cl)CO1
barrier: 88.2 ± 0.7 kcal/mol

reactant: CC1NC(Cl)=C(Cl)CO1
product: C.ClC1=C(Cl)N=COC1
barrier: 96.0 ± 0.7 kcal/mol

---

reactant: CC1(N)COCCS1
product: CC(=N)COCCS
barrier: 48.3 ± 0.6 kcal/mol

reactant: CC1(N)COCCS1
product: C=C1COCCS1.N
barrier: 71.3 ± 0.6 kcal/mol

reactant: CC1(N)COCCS1
product: C=CSC(C)(N)CO
barrier: 85.5 ± 0.6 kcal/mol

reactant: CC1(N)COCCS1
product: C.N=C1COCCS1
barrier: 88.2 ± 2.1 kcal/mol

reactant: CC1(N)COCCS1
product: CC(=N)CSCCO
barrier: 91.6 ± 2.1 kcal/mol